Calculated relative energies of isomers, kJ/mol (gas phase, electronic energies; best shapes found; ±2 kJ/mol)

C=C1CCC(O)S1 < OC1CCC(=S)C1 < OC1CC=C(S)C1 < CC(=S)CCC=O < CC1(S)CC=CO1 < S=C1CCCOC1 < C=C(S)CCC=O < C=COCC(=C)S
0, 2, 13, 26, 32, 40, 48, 121

---

CC(C)C1CCCN1C=O < C=CCN(C=O)CC(C)C < CC(C)CN1C=CCOC1
0, 79, 135

---

C1C[SiH2]C[SiH2]C1 < C[SiH]1CCC[SiH2]1 < C=CC[SiH2]C[SiH3] < [SiH3]C[SiH2]C1CC1 < C=[SiH]CCC[SiH3]
0, 28, 108, 134, 213

---

C/C(=C/C#N)NO < C/C(C=C=N)=N\O < C/C(C=C=N)=[NH+]\[O-] < C/C(=N\O)C1C=N1 < CC(C=C=N)N=O
0, 65, 100, 140, 145